Calculated reactions, lowest barriers found (gas phase, electronic energies; relative to separate molecules; ±0.8 kcal/mol)

From NC1=CC(Cl)C1.O=C1CC(S)O1

| product | barrier (kcal/mol) | reaction energy (kcal/mol) |
|---|---|---|
| N=C1C[C@H](Cl)[C@H]1[C@@]1(O)C[C@H](S)O1 | 21 | -10 |
| O[C@]1(NC2=C[C@@H](Cl)C2)C[C@H](S)O1 | 45 | -1 |